Loss of methane, calculated barrier and reaction energy (gas phase, no zero-point energy; products apart; closed-shell steps only)

(barrier, reaction energy; kJ/mol)
[BH3-][O+]=S(C)(=O)C1CN1 | BOS(=O)C1CN1.C | 252 ± 3 | -100 ± 2
CC1/C(=N\O)CCN1C | C.CN1C=C(N=O)CC1 | 271 ± 3 | 109 ± 3
CC(=O)C(C)(O)N(S)S | C.CC1(O)C(=O)SN1S | 328 ± 3 | 47 ± 3
C#CC(C)B(C)SC | C.C#CC1(C)SB1C | 331 ± 9 | 90 ± 2
C/N=C(\Cl)C(C)(C)O | C.C/N=C(\Cl)C(C)=O | 386 ± 2 | 47 ± 2
CC(=O)C(C)(O)N(S)S | C.CC(=O)C(=O)N(S)S | 388 ± 3 | 25 ± 3
CCP(CNC)C(C)O | C.CCP(C=O)CNC | 392 ± 3 | 60 ± 3
C[C@H]1NCC2=C[C@H]2O1 | C.C1=NCC2=CC2O1 | 394 ± 2 | 45 ± 2
C[Si](C)(C)/C=C/O | C.C[Si]1(C)C=C1O | 402 ± 2 | 186 ± 2
CC1(O)CC=NC(=O)C1=O | C.O=C1CC=NC(=O)C1=O | 408 ± 3 | 89 ± 3
CC/C=N/C(C=S)C(C)=N | C.CC/C=N/C(C#N)C=S | 431 ± 3 | 42 ± 3
CC1NCCSC1=C=C=O | C.O=C=C=C1C=NCCS1 | 437 ± 3 | 56 ± 3